Easiest reactions found, calculated (gas phase, no zero-point energy; relative to the pair in contact; products in contact; closed-shell steps only; from a machine-learned potential)

product, barrier, reaction energy (kcal/mol)

Reactions of O=C(F)CC1CO1.[Br-]
C=CCC(=O)F.[O-]Br	67.4 ± 0.6	52.4 ± 0.7

* * *

Reactions of CS(=O)(=O)CC(=O)F.[Br-]
CBr.O=C(F)CS(=O)[O-]	38.8 ± 0.7	24.3 ± 0.9  (substitution at carbon)
CS(=O)[O-].O=C(F)CBr	39.0 ± 0.7	32.2 ± 0.8  (substitution at carbon)

* * *

Reactions of CP(C)CC(=O)F.[Cl-]
C=C([O-])F.CP(C)Cl	40.7 ± 0.6	29.0 ± 0.6  (substitution at phosphorus)
CP(Cl)CC(C)([O-])F	48.4 ± 0.6	21.4 ± 0.6
CP(C)CCl.[C-]#[O+].[F-]	63.0 ± 0.6	42.6 ± 0.6  (loss of fluoride)

* * *

Reactions of O=C(F)Cc1cccs1.[Cl-]
O=C(F)C/C(Cl)=C\C=C/[S-]	60.9 ± 0.8	34.4 ± 0.7

* * *

Reactions of O=C(F)Cc1ccncc1.[Cl-]
C=C([O-])F.Clc1ccncc1	61.0 ± 0.8	45.3 ± 0.8  (substitution at carbon)
[O-]C(F)(CCl)c1ccncc1	90.2 ± 0.8	31.9 ± 0.8

* * *

Reactions of CC(=O)CC(=O)F.[Cl-]
CC(=O)/C=C(\O)F.[Cl-]	15.2 ± 0.6	6.9 ± 0.6  (hydrogen shift, carried by another molecule)
C=C([O-])F.CC(=O)Cl	40.0 ± 0.6	37.9 ± 0.6  (substitution at carbon)
C/C([O-])=C\C(=O)Cl.F	51.1 ± 0.6	8.8 ± 0.6

* * *

Reactions of O=C(F)CCO.[Cl-]
OCCCl.[C-]#[O+].[F-]	67.0 ± 0.5	49.5 ± 0.5  (loss of fluoride)

* * *

Reactions of O=C(F)CC(F)(F)F.[Cl-]
[O-]C(F)(F)CC(F)(F)Cl	48.8 ± 0.6	23.5 ± 0.7
FC(F)(F)CCl.[C-]#[O+].[F-]	65.6 ± 0.7	39.9 ± 0.6  (loss of fluoride)
F.[O-]/C(F)=C/C(F)(F)Cl	78.7 ± 0.6	20.6 ± 0.7
C=C([O-])F.FC(F)(F)Cl	85.0 ± 0.6	57.0 ± 0.7  (substitution at carbon)

* * *

Reactions of O=C(F)CCCl.[Cl-]
C=CC(=O)F.Cl.[Cl-]	22.2 ± 0.5	21.7 ± 0.5  (loss of hydrogen chloride)
O=C(Cl)CCF.[Cl-]	40.3 ± 0.5	10.0 ± 0.5
C=C.O=C(F)Cl.[Cl-]	58.2 ± 0.5	35.6 ± 0.5  (loss of ethylene)
ClCCCl.[C-]#[O+].[F-]	64.7 ± 0.5	42.2 ± 0.5  (loss of fluoride)

* * *

Reactions of CSCC(=O)F.[Cl-]
CS/C=C(/O)F.[Cl-]	27.2 ± 0.5	10.2 ± 0.5  (hydrogen shift, carried by another molecule)
CSC([O-])(F)CCl	33.6 ± 0.5	27.5 ± 0.5
CCl.O=C(F)C[S-]	33.9 ± 0.5	23.1 ± 0.5  (substitution at carbon)
CS/C=C(\[O-])Cl.F	37.6 ± 0.5	17.2 ± 0.5
CSCCl.[C-]#[O+].[F-]	66.6 ± 0.5	44.1 ± 0.5  (loss of fluoride)

* * *

Reactions of O=C(F)CC1CC1.[Cl-]
O/C(F)=C/C1CC1.[Cl-]	34.9 ± 0.6	14.2 ± 0.6  (hydrogen shift, carried by another molecule)
O=C(Cl)CC1CC1.[F-]	47.0 ± 0.6	32.8 ± 0.6  (substitution at carbon)
O=C(F)C[CH-]CCCl	57.0 ± 0.6	56.5 ± 0.6
ClCC1CC1.[C-]#[O+].[F-]	64.3 ± 0.6	45.0 ± 0.6  (loss of fluoride)
[CH2-]C(CCl)CC(=O)F	76.4 ± 2.1	59.5 ± 0.6

* * *

Reactions of O=C(F)Cc1ccc(F)cc1.[Cl-]
C=C([O-])F.Fc1ccc(Cl)cc1	68.4 ± 0.9	43.7 ± 0.9  (substitution at carbon)